Calculated relative energies of isomers, kcal/mol (electronic energies, gas phase; best shapes found; machine-learned potential)

| isomer | energy |
|---|---|
| Nc1ccc(-c2cccc([O-])c2)cc1 | 0.0 |
| Nc1ccc(-c2[c-]c(O)ccc2)cc1 | 35.2 ± 1.0 |
| Nc1ccc(-c2cc[c-]c(O)c2)cc1 | 37.7 ± 1.0 |

| isomer | energy |
|---|---|
| N=C1O[C@@H](C=O)C[C@@H]1F | 0.0 |
| N=CC(C=O)O/C=C\F | 35.5 ± 0.7 |
| O=C[C@@H]1O[C@H]2N[C@@H]1[C@@H]2F | 35.8 ± 0.6 |
| O=C[C@H](O)[C@@H]1NC=C1F | 39.0 ± 0.6 |

| isomer | energy |
|---|---|
| C=C[C@@H](Cl)[C@H](O)C(N)=O | 0.0 |
| C[C@@H]1OC(=N)[C@@H](O)[C@@H]1Cl | 4.7 ± 0.6 |
| C[C@@H]1OC(N)=C(O)[C@@H]1Cl | 12.2 ± 0.7 |
| C[C@H](O)[C@@H](Cl)[C@H](O)C#N | 13.5 ± 0.6 |
| C=C[C@@H](Cl)[C@H](O)C(=N)O | 14.2 ± 0.6 |

| isomer | energy |
|---|---|
| CC(=C=S)CBr | 0.0 |
| CC#CSCBr | 15.7 ± 0.4 |
| CC1=C(SBr)C1 | 27.5 ± 0.4 |
| C/C=[C-]/[S+]=C/Br | 54.4 ± 0.5 |

| isomer | energy |
|---|---|
| Cc1c[nH]c(CN)n1 | 0.0 |
| CC1=NC(CN)=NC1 | 13.8 ± 0.6 |
| CC1=NC(CN)N=C1 | 15.7 ± 0.6 |
| CC1=NC2(CN2)NC1 | 36.5 ± 0.6 |
| C/C(C=N)=N/[C]CN | 63.1 ± 0.6 |

| isomer | energy |
|---|---|
| CC(=C=CC=S)C#CCN | 0.0 |
| C#CC(C)=C=C(C=S)CN | 0.1 ± 0.7 |
| CC1=C=C(C=S)C[NH2+]C=[C-]1 | 46.8 ± 0.7 |